Calculated start, saddle point and product (electronic energies, gas phase; machine-learned potential, ±0.7 kcal/mol)

C[C@@H](CN=O)[C@H](C)C=S → C[C@H]1[C@@H](C)C=NO[C@H]1S

Reactant (Å):
C -0.916 0.179 1.847
C -0.466 0.603 0.441
C -1.700 0.851 -0.378
S -2.138 0.291 -1.831
C 0.625 -0.329 -0.107
C 0.183 -1.783 -0.277
C 1.258 0.180 -1.390
N 2.118 1.388 -1.292
O 2.276 1.805 -0.168
H -1.550 0.940 2.298
H -0.046 0.040 2.488
H -1.477 -0.754 1.819
H -0.014 1.595 0.556
H -2.392 1.524 0.130
H 1.411 -0.311 0.654
H 1.037 -2.397 -0.564
H -0.209 -2.186 0.654
H -0.580 -1.884 -1.044
H 0.529 0.414 -2.166
H 1.929 -0.567 -1.827

Transition state (Å), 20.5 kcal/mol above it:
C -1.242 -0.099 1.587
C -0.196 0.583 0.712
C -0.875 1.409 -0.361
S -1.702 0.643 -1.638
C 0.835 -0.371 0.059
C 0.404 -1.829 -0.050
C 1.213 0.115 -1.351
N 1.426 1.487 -1.554
O 0.574 2.212 -0.976
H -1.904 0.647 2.027
H -0.766 -0.647 2.399
H -1.850 -0.787 1.004
H 0.354 1.288 1.338
H -1.313 2.338 -0.011
H 1.749 -0.329 0.657
H 1.194 -2.417 -0.519
H 0.210 -2.258 0.931
H -0.498 -1.922 -0.652
H 0.235 -0.024 -1.954
H 2.031 -0.440 -1.801

Product (Å), at -24.6 kcal/mol:
C -1.149 -0.057 1.605
C -0.085 0.579 0.727
C -0.672 1.458 -0.370
S -1.838 0.656 -1.531
C 0.927 -0.405 0.127
C 0.408 -1.809 -0.193
C 1.576 0.217 -1.074
N 1.366 1.358 -1.610
O 0.349 2.152 -1.059
H -1.800 0.711 2.023
H -0.694 -0.597 2.435
H -1.770 -0.748 1.038
H 0.489 1.282 1.339
H -1.274 2.247 0.081
H 1.734 -0.533 0.856
H 1.195 -2.394 -0.672
H 0.119 -2.327 0.719
H -0.454 -1.788 -0.854
H -0.923 -0.071 -2.179
H 2.376 -0.331 -1.563

Bond lengths, start to saddle to product (Å; atoms in order): C7–H19 1.09, 1.16, 2.75; C3–O9 4.09, 1.77, 1.41; S4–H19 2.69, 2.07, 1.34